[4+2] cycloaddition: 6 computed examples (electronic energies, gas phase; relative to separate molecules; closed-shell steps only; machine-learned potential, ±4 kJ/mol)

(barrier, reaction energy; kJ/mol)
C=C(N)C(=O)S.S=C1N2CC12S>>NC1=C(S)O[C@]2(SC1)N1C[C@@]12S  91  -33
C=C(Cl)C(F)=S.F/C=C1\C=CS1>>C=C(Cl)[C@]1(F)S[C@@H](F)C2=C[C@@H]1S2  98  9
C#C/C(C)=N\O.O=C1OC=C2ONN12>>CC1=C=C[C@H]2OC(=O)N3NO[C@]23N1O  109  -140
C=NC1=C(O)C1.CNSC#N>>CNSC1=NC2(O)CC2=NC1  110  -133
C/C(S)=N\C#N.CC(=S)/C=N/Cl>>C[C@@]1(/C=N/Cl)SN=C=N[C@]1(C)S  152  73
CS/C=C(\C)Br.O=c1o[nH]cc1F>>CS[C@H]1[C@@H]2NOC(=C2F)O[C@]1(C)Br  281  229